Easiest reactions found, calculated (electronic energies, gas phase; relative to the pair in contact; products in contact; machine-learned potential, ±3 kJ/mol)

From C=[N+]([O-])[O-].N=CCB(O)O
- C[N+](=O)[O-].N=CCB([O-])O: barrier 39 kJ/mol, ΔE = 25 kJ/mol
- [O-]B(O)CC1NCN(O)O1: barrier 150 kJ/mol, ΔE = -10 kJ/mol
- O=NCNC([O-])CB(O)O: barrier 159 kJ/mol, ΔE = -19 kJ/mol